Computed reactions and barriers (gas phase, electronic energies; reactants and products apart; closed-shell steps only)

reactant: CC1[C:3](Cl)=[C:4]1Cl.N/[CH:1]=C(/CCl)[NH2:2]
product: C[C@@H]1[C@@:3](Cl)([C@@H:1](N)C(CCl)=[NH:2])[C@@H:4]1Cl
bonds: broken N2-H5; formed C1-C3, H5-C4
barrier: 16.7 ± 0.9 kcal/mol
reaction energy: -49.4 ± 0.8 kcal/mol

reactant: CC1[C:3](Cl)=[C:4]1Cl.N/[C:2](=C\[NH2:1])CCl
product: C[C@H]1[C@@:3](Cl)([C@:2](N)(C=[NH:1])CCl)[C@@H:4]1Cl
bonds: broken N1-H5; formed C2-C3, H5-C4
barrier: 27.3 ± 0.9 kcal/mol
reaction energy: -47.1 ± 0.8 kcal/mol

reactant: C(=[O:3])[O:4][OH:5].c1cn[cH:2][cH:1]c1
product: C([OH:3])=[O:4].C1=C[C@H:1]2[C@@H:2](N=C1)[O:5]2
bonds: broken O4-O5, O5-H6; formed C1-O5, C2-O5, O3-H6
barrier: 28.9 ± 0.7 kcal/mol
reaction energy: -22.4 ± 0.7 kcal/mol

reactant: C(=[O:3])[O:4][OH:5].c1c[cH:1][cH:2]cn1
product: C([OH:3])=[O:4].C1=C[C@@H:1]2[C@H:2](C=N1)[O:5]2
bonds: broken O4-O5, O5-H6; formed C1-O5, C2-O5, O3-H6
barrier: 30.3 ± 0.7 kcal/mol
reaction energy: -17.9 ± 0.7 kcal/mol

reactant: C(=[O:3])[O:4][OH:5].c1cn[cH:1][cH:2]c1
product: C1=C[C@@H:2]([O:3]C=[O:4])[C@@H:1]([OH:5])N=C1
bonds: broken O4-O5; formed C1-O5, C2-O3
barrier: 32.7 ± 0.7 kcal/mol
reaction energy: -45.1 ± 0.7 kcal/mol

reactant: O=[CH:3]OO.c1c[cH:2]nc[cH:1]1
product: O=[C:3](OO)[CH:1]1C=C[CH2:2]N=C1
bonds: broken C3-H4; formed C1-C3, C2-H4
barrier: 55.6 ± 0.7 kcal/mol
reaction energy: 6.7 ± 0.7 kcal/mol

reactant: CC(C#N)=[C:2]=C(C)[SH:1]
product: CC(=[S:1])/[CH:2]=C(\C)C#N
bonds: broken S1-H3; formed C2-H3
barrier: 43.1 ± 0.6 kcal/mol
reaction energy: -14.2 ± 0.6 kcal/mol

reactant: CC(=C=[C:2](C#N)[CH3:3])[SH:1]
product: CC(C#[C:2]C#N)=[S:1].[CH4:3]
bonds: broken S1-H4, C2-C3; formed C3-H4
barrier: 82.0 ± 0.6 kcal/mol
reaction energy: 21.2 ± 0.6 kcal/mol

reactant: C[C@@H]1CC[C@H]1[C@@:1](C)([OH:2])[SH:3]
product: C[C@@H]1CC[C@H]1[C:1](C)=[S:3].[OH2:2]
bonds: broken C1-O2, S3-H4; formed O2-H4
barrier: 40.5 ± 0.6 kcal/mol
reaction energy: 11.9 ± 0.6 kcal/mol

reactant: C[C@@H]1CC[C@H]1[C@@:1](C)([OH:2])[SH:3]
product: C[C@@H]1CC[C@H]1[C:1](C)=[O:2].[SH2:3]
bonds: broken C1-S3, O2-H4; formed S3-H4
barrier: 45.8 ± 0.6 kcal/mol
reaction energy: 8.8 ± 0.6 kcal/mol

reactant: C[C@@H]1CC[C@H]1[C@:1](O)([CH3:2])[SH:3]
product: C[C@@H]1CC[C@H]1[C:1](O)=[S:3].[CH4:2]
bonds: broken C1-C2, S3-H4; formed C2-H4
barrier: 90.6 ± 2.1 kcal/mol
reaction energy: 6.7 ± 0.6 kcal/mol

reactant: C=C[C:4](OC)=[CH2:3].N[c:2]1cc[cH:1]cn1
product: C=C[C@:4]1(OC)[C@@:2]2(N)C=C[C@H:1](C=N2)[CH2:3]1
bonds: formed C1-C3, C2-C4
barrier: 34.7 ± 0.9 kcal/mol
reaction energy: 10.8 ± 0.9 kcal/mol

reactant: COC(C=[CH2:4])=[CH2:3].Nc1c[cH:1][cH:2]cn1
product: COC1=C[CH2:4][C@H:2]2C=NC(N)=C[C@H:1]2[CH2:3]1
bonds: formed C1-C3, C2-C4
barrier: 41.0 ± 0.9 kcal/mol
reaction energy: -6.9 ± 0.9 kcal/mol

reactant: COC(C=[CH2:3])=[CH2:2].Nc1c[cH:1]ccn1
product: CO/C(=C/[CH3:3])[CH2:2][c:1]1ccnc(N)c1
bonds: broken C1-H4; formed C1-C2, H4-C3
barrier: 52.0 ± 2.2 kcal/mol
reaction energy: -23.1 ± 0.9 kcal/mol

reactant: COC(C=[CH2:3])=[CH2:2].Nc1cc[cH:1]cn1
product: CO/C(=C\[CH2:3][c:1]1ccc(N)nc1)[CH3:2]
bonds: broken C1-H4; formed C1-C3, H4-C2
barrier: 72.5 ± 0.9 kcal/mol
reaction energy: -21.0 ± 0.9 kcal/mol

reactant: C1NSC(=[CH2:1])C(O[NH2:2])O1
product: C1N[S+]=C([CH3:1])C(O[NH-:2])O1
bonds: broken N2-H3; formed C1-H3
barrier: 51.7 ± 0.6 kcal/mol
reaction energy: 43.8 ± 2.1 kcal/mol

reactant: NOC1O[CH2:4][NH:3][S:2]C1=[CH2:1]
product: NOC(O[CH:4]=[NH:3])C([CH3:1])=[S:2]
bonds: broken S2-N3, C4-H5; formed C1-H5
barrier: 57.0 ± 0.6 kcal/mol
reaction energy: -6.0 ± 0.6 kcal/mol

reactant: NO[CH:4]1C(=[CH2:1])SN[CH2:2][O:3]1
product: NO/[CH:4]=C(/SN[CH:2]=[O:3])[CH3:1]
bonds: broken C2-H5, O3-C4; formed C1-H5
barrier: 58.0 ± 0.6 kcal/mol
reaction energy: -12.3 ± 0.6 kcal/mol

reactant: C=C1S[NH:1][CH2:2][O:3]C1ON
product: C=C(S[N:1]=[CH2:2])C(ON)[OH:3]
bonds: broken N1-H4, C2-O3; formed O3-H4
barrier: 61.2 ± 0.6 kcal/mol
reaction energy: 9.5 ± 0.6 kcal/mol